Loss of fluoromethane, calculated reaction energy (gas phase, electronic energies; products apart; closed-shell steps only; ±0.5 kcal/mol)

(reaction energy; kcal/mol)
CP(C)(=O)CF>>C=[P+](C)[O-].CF  42.0
CCC/C(F)=N/C>>CCCC#N.CF  10.3
CCC1=NCCCN1CF>>CCC1=NCCC=N1.CF  23.8
CC[C@H](C)[C@@](Br)(CC)CF>>C/C=C(/Br)C(C)CC.CF  24.4
CCCN(C)CF>>C=NCCC.CF  22.5
CCCN(C)CF>>CC/C=N\C.CF  23.0